Computed reactions, easiest found (electronic energies, gas phase; products apart; closed-shell steps only; from a machine-learned potential)

From COC1CSCS1
* CO/C=C/SCS, Ea = 256 ± 2 kJ/mol   ΔE +77 ± 2 kJ/mol
* CO/C=C\SCS, Ea = 263 ± 2 kJ/mol   ΔE +82 ± 2 kJ/mol
* COCC1SCS1, Ea = 348 ± 2 kJ/mol   ΔE +74 ± 2 kJ/mol

From C[C@@H]1CS[C@H]1C(=O)Cl
* CC1CSC1=C=O.Cl, Ea = 196 ± 2 kJ/mol   ΔE +144 ± 2 kJ/mol
* C=CC.O=C(Cl)C=S, Ea = 261 ± 9 kJ/mol   ΔE +140 ± 2 kJ/mol
* C=CCS/C=C(/O)Cl, Ea = 269 ± 2 kJ/mol   ΔE +107 ± 2 kJ/mol
* CC(C=S)/C=C(\O)Cl, Ea = 284 ± 9 kJ/mol   ΔE +77 ± 2 kJ/mol

From CCC(C)(F)C(N)=S
* CCC(C)(F)C(=N)S, Ea = 176 ± 2 kJ/mol   ΔE +59 ± 2 kJ/mol
* C/C(F)=C(/N)S.C=C, Ea = 273 ± 2 kJ/mol   ΔE +202 ± 2 kJ/mol
* C/C=C(/C)C(N)=S.F, Ea = 305 ± 2 kJ/mol   ΔE +75 ± 2 kJ/mol
* C[C@@]1(F)CC[C@@]1(N)S, Ea = 361 ± 2 kJ/mol   ΔE +98 ± 2 kJ/mol

From NC1=NOCC1N=C=O
* N#CO.Nc1ccon1, Ea = 192 ± 3 kJ/mol   ΔE +85 ± 3 kJ/mol
* N#CN.O=C1N=CCO1, Ea = 200 ± 3 kJ/mol   ΔE -66 ± 3 kJ/mol
* N=C1NOCC1N=C=O, Ea = 259 ± 3 kJ/mol   ΔE +39 ± 3 kJ/mol
* N=C=O.Nc1ccon1, Ea = 260 ± 3 kJ/mol   ΔE -18 ± 3 kJ/mol
* OC1=NC2CON=C2N1, Ea = 276 ± 3 kJ/mol   ΔE +38 ± 3 kJ/mol
* O=C1NC2=NOCC2N1, Ea = 311 ± 3 kJ/mol   ΔE -35 ± 3 kJ/mol
* C/C(N=C=O)=C(/N)N=O, Ea = 334 ± 3 kJ/mol   ΔE +55 ± 3 kJ/mol
* N=C=NOCCN=C=O, Ea = 442 ± 3 kJ/mol   ΔE +117 ± 3 kJ/mol

From C[C@@H]1CO[C@H](C)C1(N)N
* C[C@@H]1CO[C@H](C)C1=N.N, Ea = 237 ± 3 kJ/mol   ΔE +50 ± 3 kJ/mol
* CCCOC(C)C(=N)N, Ea = 328 ± 3 kJ/mol   ΔE +8 ± 3 kJ/mol
* CC1=C(N)C(C)CO1.N, Ea = 340 ± 3 kJ/mol   ΔE +59 ± 3 kJ/mol
* CCOCC(C)C(=N)N, Ea = 361 ± 3 kJ/mol   ΔE +17 ± 3 kJ/mol
* CC(=O)C(N)(N)C(C)C, Ea = 386 ± 9 kJ/mol   ΔE -21 ± 3 kJ/mol

From C#CC[Si]1(O)CCCC1=C
* C#CC[Si](=O)C(=C)CCC, Ea = 274 ± 3 kJ/mol   ΔE +130 ± 3 kJ/mol
* C#CC[Si@@]12CCC[C@]1(C)O2, Ea = 282 ± 3 kJ/mol   ΔE +130 ± 3 kJ/mol
* C[C@@]12C=C=C[Si@]1(O)CCC2, Ea = 337 ± 9 kJ/mol   ΔE +76 ± 3 kJ/mol

From CCCC1=CC(C)(Cl)C1
* C=C(/C=C(\C)Cl)CCC, Ea = 152 ± 3 kJ/mol   ΔE -17 ± 3 kJ/mol
* C=C1C=C(CCC)C1.Cl, Ea = 195 ± 3 kJ/mol   ΔE +89 ± 3 kJ/mol
* CCCC1=CC(C)=C1.Cl, Ea = 245 ± 3 kJ/mol   ΔE +226 ± 3 kJ/mol

From CCN/N=C/N=C=C=O
* CC/N=N/CN=C=C=O, Ea = 259 ± 3 kJ/mol   ΔE +28 ± 3 kJ/mol
* C=C.N=NCN=C=C=O, Ea = 262 ± 3 kJ/mol   ΔE +143 ± 3 kJ/mol
* C/C=[NH+]/N/C=N/C#C[O-], Ea = 285 ± 3 kJ/mol   ΔE +161 ± 9 kJ/mol
* C.C=N/N=C/N=C=C=O, Ea = 409 ± 3 kJ/mol   ΔE +77 ± 3 kJ/mol